Lowest calculated barriers found (gas phase, no zero-point energy; reactants and products apart; from a machine-learned potential)

From C/C(F)=C(/OOCl)C(F)=S
→ CC(F)(OCl)C(=O)C(F)=S: ΔE -66.6 ± 0.7 kcal/mol   activation energy 5.9 ± 0.7 kcal/mol  ([1,3] shift of a group)

* * *

From CSCC1(C)CSCN1
→ C=NC(C)(CS)CSC: ΔE +17.5 ± 0.6 kcal/mol   activation energy 54.7 ± 0.6 kcal/mol
→ CC1=NCSC1.[CH2-][SH+]C: ΔE +71.3 ± 0.6 kcal/mol   activation energy 71.4 ± 0.6 kcal/mol
→ CNC(C)(C=S)CSC: ΔE +21.8 ± 0.6 kcal/mol   activation energy 74.5 ± 0.6 kcal/mol
→ C=C(CSC)CSCN: ΔE +14.1 ± 0.6 kcal/mol   activation energy 84.5 ± 0.6 kcal/mol
→ CC1=NCSC1.CSC: ΔE +13.7 ± 0.6 kcal/mol   activation energy 86.3 ± 0.7 kcal/mol
→ CSC1(C)CNCSC1: ΔE +0.9 ± 0.6 kcal/mol   activation energy 90.5 ± 0.8 kcal/mol

* * *

From CCC1=C(C)N=CC1F
→ CCC1=C(F)CN=C1C: ΔE -8.1 ± 0.6 kcal/mol   activation energy 28.9 ± 0.6 kcal/mol  ([1,5] hydrogen shift)
→ CCC1C(F)=CN=C1C: ΔE -2.5 ± 0.6 kcal/mol   activation energy 32.5 ± 0.6 kcal/mol  ([1,5] hydrogen shift)
→ CCC1=CC(F)N=C1C: ΔE -7.8 ± 0.6 kcal/mol   activation energy 41.5 ± 0.6 kcal/mol  ([1,5] shift of a group)
→ CCC1(F)C=CN=C1C: ΔE -3.0 ± 0.6 kcal/mol   activation energy 60.0 ± 2.1 kcal/mol  ([1,5] shift of a group)
→ CC1=NCC(F)C12CC2: ΔE +0.8 ± 0.6 kcal/mol   activation energy 73.1 ± 0.6 kcal/mol
→ C/C=C1/C(C)=NCC1F: ΔE -8.1 ± 0.6 kcal/mol   activation energy 73.4 ± 0.7 kcal/mol  ([1,5] hydrogen shift)

* * *

From CN(C)C1NCCO1
→ CN(C)[C]NCCO: ΔE +21.7 ± 0.6 kcal/mol   activation energy 41.3 ± 0.6 kcal/mol
→ CN(C)/C=N/CCO: ΔE -1.2 ± 0.6 kcal/mol   activation energy 43.1 ± 0.6 kcal/mol
→ CN(C)/C=N\CCO: ΔE +6.2 ± 0.6 kcal/mol   activation energy 48.6 ± 0.6 kcal/mol
→ C1=NCCO1.CNC: ΔE +11.8 ± 0.6 kcal/mol   activation energy 49.6 ± 0.6 kcal/mol  (loss of dimethylamine)
→ CN(C)CCNC=O: ΔE -13.9 ± 0.6 kcal/mol   activation energy 67.0 ± 0.6 kcal/mol
→ C=CNC(O)N(C)C: ΔE +5.0 ± 0.6 kcal/mol   activation energy 86.7 ± 0.6 kcal/mol
→ C=NC(OC)N(C)C: ΔE +17.0 ± 0.6 kcal/mol   activation energy 106.5 ± 0.6 kcal/mol

* * *

From CC1=COCC(C)N1C
→ CC1=[N+](C)[C-](C)COC1: ΔE +36.4 ± 0.6 kcal/mol   activation energy 52.9 ± 0.7 kcal/mol  (hydrogen shift)
→ C=CCOC/C(C)=N/C: ΔE +18.2 ± 0.6 kcal/mol   activation energy 68.0 ± 0.6 kcal/mol
→ C=CCO/C=C(/C)NC: ΔE +19.9 ± 0.6 kcal/mol   activation energy 68.8 ± 0.7 kcal/mol
→ C=C1[CH-]OCC(C)[NH+]1C: ΔE +63.7 ± 0.7 kcal/mol   activation energy 75.6 ± 0.6 kcal/mol  ([1,3] hydrogen shift)
→ C[C@@H]1[C@H]2OC[C@@]2(C)N1C: ΔE +26.2 ± 0.6 kcal/mol   activation energy 81.2 ± 0.6 kcal/mol

* * *

From CSN=C=N.NC(O)CO
→ CSNC(=N)OCC(N)O: ΔE -24.3 ± 0.7 kcal/mol   activation energy 34.8 ± 0.7 kcal/mol  (addition)

* * *

From C=C=NC1(F)CC=NS1
→ CC#N.Fc1ccns1: ΔE -21.7 ± 0.6 kcal/mol   activation energy 36.0 ± 0.6 kcal/mol
→ C=C=Nc1ccns1.F: ΔE -6.1 ± 0.6 kcal/mol   activation energy 44.7 ± 0.7 kcal/mol  (loss of hydrogen fluoride)
→ C=C(F)/N=C1/CC=NS1: ΔE -16.2 ± 0.7 kcal/mol   activation energy 48.4 ± 0.7 kcal/mol  ([1,3] shift of a group)
→ C#C/N=C(/F)C/C=N\S: ΔE +26.6 ± 0.6 kcal/mol   activation energy 58.5 ± 0.7 kcal/mol

* * *

From C#C[C@@H](OC)[C@](C)(Br)CC
→ C=C=CC(C)(Br)CC.C=O: ΔE +7.1 ± 0.7 kcal/mol   activation energy 50.6 ± 0.7 kcal/mol  (loss of formaldehyde)
→ C=C(Br)CC.C=C=COC: ΔE +24.9 ± 0.7 kcal/mol   activation energy 63.8 ± 0.7 kcal/mol
→ C/C=C(/C)Br.C=C=COC: ΔE +22.2 ± 0.7 kcal/mol   activation energy 64.7 ± 0.7 kcal/mol